Lowest calculated barriers found (electronic energies, gas phase; products apart; ±0.5 kcal/mol)

C=C(C)CC1(O)C(C)=C1O

| product | barrier (kcal/mol) | reaction energy (kcal/mol) |
|---|---|---|
| C=C(C)CC(=O)/C(O)=C/C | 30 | -47 |
| C=C(C)C/C(O)=C(\C)[C]O | 31 | 3 |
| C=C(C)C.CC1=C(O)C1=O | 49 | 3 |
| C=C1[C@]2(O)CC(C)(C)[C@]12O | 55 | -4 |
| C=C(C)CC(O)C(C)=C=O | 61 | -32 |
| C=C(C)C[C@]1(O)C(=O)[C@@H]1C | 70 | -11 |